Easiest reactions found, calculated (gas phase, electronic energies; reactants and products apart; from a machine-learned potential)

product, reaction energy, barrier (kcal/mol)

Start: C=C(C)/C(=C/C)ON
CC1=C(ON)C(C)C1	5.2 ± 0.6	40.0 ± 0.6  (ring closure (ring of 4))
C=CC(ON)=C(C)C	1.0 ± 0.6	72.7 ± 0.6  ([1,5] hydrogen shift)


Start: C/N=C/[C@](C)(O)[C@@](C)(N)O
CC(N)=O.CN/C=C(/C)O	5.4 ± 0.7	34.4 ± 0.7
C/N=C/C(C)(O)C(C)=O.N	10.6 ± 0.7	43.3 ± 0.7  (loss of ammonia)
C/N=C/C(C)(O)C(C)=N.O	14.9 ± 0.7	56.2 ± 0.7  (loss of water)
C=C(/C=N/C)C(C)(N)O.O	15.6 ± 0.7	71.2 ± 0.7  (loss of water)


Start: CC1=C=CC(N)C(N)=N1
CC1=C=CC(N)C(=N)N1	-0.3 ± 0.6	46.5 ± 0.6  ([1,3] hydrogen shift)
C#CC(C)/N=C(/N)C=N	-1.1 ± 0.6	58.5 ± 0.6
N.[C-]#[N+]C(C)=C=CC=N	18.3 ± 0.7	75.7 ± 0.6  (loss of ammonia)


Start: CC#C[C@H](CO)[C@@H](O)P
C=O.CC=C=CC(O)P	22.5 ± 0.6	48.3 ± 0.6  (loss of formaldehyde)
CC=C=CCO.O=CP	18.5 ± 0.6	49.7 ± 0.6


Start: C#C[C@H](C)O[C@@H](C)/C=C/Cl
C=C=CC.CC(=O)/C=C/Cl	-0.7 ± 0.7	44.6 ± 0.7
CC1=C=C[C@H](Cl)C[C@H](C)O1	-12.6 ± 0.7	47.5 ± 0.7
C#CC=C.CC(O)/C=C/Cl	16.2 ± 0.7	70.1 ± 0.7
C=C1C[C@@H](/C=C/Cl)O[C@H]1C	-30.8 ± 0.7	80.7 ± 0.7


Start: CC1=CSC1O
C/C(C=S)=C\O	-8.8 ± 0.4	16.0 ± 0.4  (ring opening)
CC(C=O)C=S	-5.8 ± 0.4	53.3 ± 0.4
C#CC.OC=S	24.5 ± 0.4	70.6 ± 0.4  (retro-[2+2] cycloaddition)
C/C=C/SC=O	-12.9 ± 0.4	75.0 ± 2.0


Start: CCP(C)C(C)(N)SC
C=C(N)P(C)CC.CS	19.9 ± 0.6	49.6 ± 0.6  (loss of methanethiol)
C=C(SC)P(C)CC.N	15.5 ± 0.6	74.2 ± 0.6  (loss of ammonia)
CCPC.CSC(C)=N	15.7 ± 0.6	87.8 ± 0.6
C.CCP(C)C(=N)SC	10.4 ± 0.6	101.1 ± 0.6  (loss of methane)


Start: BN(N)/C=N/C.C/C=[BH-]\C#[O+]
C/C=[BH-]\C=[O+]\BN(N)/C=N/C	-15.7 ± 0.8	30.8 ± 0.8  (addition)
BN(N)/C=[N+](/C)[BH-](C=C)C=O	-16.6 ± 0.8	50.0 ± 0.8  (addition)
BN(N)C(N=C)C(=[OH+])/[BH-]=C\C	14.4 ± 0.8	57.6 ± 0.8  (addition)